Calculated reaction path (gas phase, electronic energies; ±0.6 kcal/mol)

NC1(C(F)=C=O)CN1 → NC1=C(F)C(=O)NC1 ([1,3] shift of a group)

Reactant (Å):
N -0.7 -0.4 1.4
C -0.1 0.1 0.2
C 1.3 -0.1 0.2
F 2.1 0.5 1.2
C 1.9 -0.7 -0.8
O 2.5 -1.3 -1.7
C -0.8 1.1 -0.6
N -0.7 -0.3 -1.1
H -1.7 -0.1 1.5
H -0.6 -1.4 1.6
H -1.8 1.5 -0.2
H -0.2 1.8 -1.1
H -1.6 -0.7 -1.0

Transition state (Å), 13.5 kcal/mol above it:
N -0.8 -0.2 1.5
C -0.1 0.2 0.4
C 1.3 -0.2 0.3
F 2.2 0.1 1.2
C 1.5 -0.7 -1.0
O 2.1 -1.1 -1.9
C -0.7 1.0 -0.6
N -0.4 -0.3 -1.3
H -1.8 0.1 1.7
H -0.6 -1.1 2.0
H -1.8 1.2 -0.5
H -0.1 1.8 -1.0
H -1.2 -0.9 -1.1

Product (Å), at -63.2 kcal/mol:
N -0.4 0.8 1.8
C -0.1 0.2 0.6
C 1.0 -0.5 0.3
F 1.9 -1.0 1.1
C 1.0 -0.9 -1.1
O 1.7 -1.6 -1.8
C -0.9 0.5 -0.6
N -0.1 -0.1 -1.7
H -1.4 1.0 2.0
H 0.1 0.4 2.6
H -1.9 0.1 -0.5
H -1.0 1.6 -0.8
H -0.5 -0.4 -2.5

Changing bonds at start, saddle and product (Å; atoms numbered as listed): C2-N8 1.48, 1.80, 2.31; C5-N8 2.69, 1.95, 1.38